Computed reactions, easiest found (electronic energies, gas phase; products apart; ±3 kJ/mol)

# C=C(CC)C(=C)OC(C)(C)N
→ C=C(CC)C(C)=O.CC(C)=N: ΔE -2 kJ/mol   activation energy 121 kJ/mol
→ CCC1=C(OC(C)(C)N)CC1: ΔE 30 kJ/mol   activation energy 184 kJ/mol  (ring closure (ring of 4))
→ CC(C)=N.CCC1(C)CC1=O: ΔE 105 kJ/mol   activation energy 238 kJ/mol
→ C#CC(=C)CC.CC(C)(N)O: ΔE 121 kJ/mol   activation energy 316 kJ/mol
→ C=C(C)OC(=C)C(=C)CC.N: ΔE 77 kJ/mol   activation energy 320 kJ/mol  (loss of ammonia)